Loss of methanethiol, calculated (gas phase, electronic energies; products apart; closed-shell steps only)

barrier, reaction energy in kJ/mol
CSN/C(Cl)=C\N → CS.N=CC(=N)Cl: 135 ± 2, 20 ± 2
CSC(N)(O)CO → CS.NC(=O)CO: 153 ± 2, -3 ± 2
CSC(N)(O)CO → CS.N=C(O)CO: 214 ± 2, 50 ± 2
CC(F)(S)OCC(=S)CS → CC1(F)OCC(=S)S1.CS: 292 ± 3, -17 ± 3
CCSC(C)CSC → C=C(C)SCC.CS: 300 ± 2, 80 ± 2
CCC(C)SSC → CCC(C)=S.CS: 306 ± 9, 103 ± 2
CSC1(F)CC=C1F → CS.FC1=CC=C1F: 353 ± 9, 273 ± 2